Easiest reactions found, calculated (gas phase, no zero-point energy; products apart; closed-shell steps only; ±3 kJ/mol)

Reactant: CN(C(N)=C=O)C1CNC1
Product: C/N=C(/N)C=O.C1=CNC1
Barrier: 232 kJ/mol
Reaction energy: 18 kJ/mol

Reactant: CN(C(N)=C=O)C1CNC1
Product: C[NH+](C([NH-])=C=O)C1CNC1
Barrier: 242 kJ/mol
Reaction energy: 169 kJ/mol

Reactant: CN(C(N)=C=O)C1CNC1
Product: C=NC1CNC1.NC#CO
Barrier: 268 kJ/mol
Reaction energy: 184 kJ/mol